Hydrogen transfer between molecules: 6 computed examples (electronic energies, gas phase; relative to the pair in contact; products in contact; ±0.6 kcal/mol)

barrier, reaction energy in kcal/mol
C=CCC(=O)OC.[F-] → C=C/C=C(\[O-])OC.F: 1, -9
CC(=O)OCC(C)(C)C.[OH-] → C=C([O-])OCC(C)(C)C.O: 2, -14
CC(=O)OCc1cccs1.C[O-] → C=C([O-])OCc1cccs1.CO: 9, -5
CC(=O)OCS.C[S-] → C=C([O-])OCS.CS: 14, 13
CCCOC(C)=O.[C-]#N → C#N.C=C([O-])OCCC: 16, 14
COC(=O)Cc1ccc(Cl)cc1.[OH-] → O.[CH2-]OC(=O)Cc1ccc(Cl)cc1: 18, 16